Calculated relative energies of isomers, kJ/mol (electronic energies, gas phase; best shapes found)

C=C1C[C@H](CF)[C@H](C)C1 < C[C@@H]1C[C@@]2(C)C[C@@H]1[C@@H]2F < C=CC(CF)CC(=C)C
0, 26 ± 3, 68 ± 3

CC1CCCC(=O)S1 < CC1CCCC(=S)O1 < C/C=C/CCC(=O)S < C/C=C\CCC(=O)S < C/C=C/CCC(O)=S ≈ CC1CCC=C(S)O1 < C=CCCCC(=O)S < CC(=O)CCCC=S < C=CCCCC(O)=S
0, 54 ± 2, 75 ± 2, 80 ± 2, 83 ± 2, 83 ± 2, 86 ± 2, 93 ± 2, 94 ± 2

ONC1(Br)C=CC=C(P)C1 < ONC1(Br)C=C(P)C=CC1 ≈ PC1=C[C@]2(Br)C[C@H](C1)ON2 < PC1=C[C@]2(Br)CC[C@H]1ON2 < ONC1C=C(P)C=C(Br)C1 < ON[C@]1(Br)C=C[C@@H]2[C@@H](P)[C@@H]21 < PC1=CCC[C@]2(Br)NO[C@H]12
0, 7 ± 3, 7 ± 3, 21 ± 3, 33 ± 3, 62 ± 3, 65 ± 3

C=C(C)C(=O)OC < C=CCC(=O)OC < COC(=O)C1CC1 < COC1=CCCO1 < C=C/C=C(\O)OC < COCCC=C=O < OC1(C2CC2)CO1 < COC(O)=C1CC1 < COC1(O)[C@H]2C[C@@H]21
0, 16 ± 1, 26 ± 1, 90 ± 1, 99 ± 1, 118 ± 1, 157 ± 1, 194 ± 1, 238 ± 1

O=C(O)[C@H](O)[C@H]1CN=CO1 < O=C1O[C@H]2NCO[C@H]2[C@H]1O < O=C(O)[C@H](O)[C@H]1C=NCO1 < O=C1ON2CCC1(O)OC2 < O=C1ON2CO[C@H](C2)[C@H]1O < O=C=C(O)C1CN(O)CO1
0, 28 ± 3, 33 ± 3, 151 ± 3, 191 ± 3, 328 ± 3

C=C(P)C(O)(O)SCNC < CNC[C@](O)(SO)[C@@H]1CP1 < C=C(P)C(O)(CNC)SO
0, 48 ± 3, 57 ± 3